Addition: 10 computed examples (electronic energies, gas phase; relative to separate molecules; closed-shell steps only; from a machine-learned potential)

barrier, reaction energy in kcal/mol
- N=C=C1NO1.ON1C=C1 → [NH-]/C(=C1/NO1)C1C=[N+]1O: 12.0 ± 0.6, -15.3 ± 2.1
- C1OP[C@H]2O[C@@H]12.CN1C=C1CF → CN1C[C@]1(CF)P1OC[C@@H]2O[C@@H]21: 22.3 ± 0.9, -68.7 ± 0.9
- CC(=S)/N=C\Cl.ClC(Cl)=C1NN1 → CC(/N=C\Cl)SC(Cl)(Cl)C1=NN1: 30.9 ± 0.9, -10.9 ± 0.8
- C#CC(O)PS.C=C(CC)PC → C=C(C/C(=C/C)PC)C(O)PS: 32.5 ± 0.9, -39.5 ± 0.8
- CC(=C=N)CO.P/N=C/CS → CC(CO)C(=N)P/N=C/CS: 39.0 ± 0.8, -35.9 ± 0.8
- C=C=C=NSN.NCCC(N)=O → C=C=C=NSNC(N)(O)CCN: 42.0 ± 0.8, 3.9 ± 0.8
- C#CP(C)C=N.C=C(CO)CO → C=C(CO)COC(=C)P(C)C=N: 50.9 ± 0.8, -24.4 ± 0.8
- N#CC1N=C1F.N/N=C\O → N=C(O/C=N\N)C1N=C1F: 53.9 ± 0.7, -9.4 ± 0.7
- C=CP(C)C=S.OCOC(O)=S → CC(OCOC(O)=S)P(C)C=S: 55.3 ± 0.8, -9.2 ± 0.8
- CC=C1CNC1.COC1(P)CC1 → CO[C@]1(P)C[C@@H]1[C@H](C)C1CNC1: 91.7 ± 0.9, -25.2 ± 0.8